Isomers, calculated energies in kcal/mol (electronic energies, gas phase; best shapes found; ±0.6 kcal/mol)

| isomer | energy |
|---|---|
| CC12COP1CCO2 | 0 |
| CC1(C=O)OCCP1 | 2 |
| C/C(C=O)=P/CCO | 11 |
| C=CPC(C)(O)C=O | 13 |
| C=C(C=O)PCCO | 15 |
| C=C(C=O)OCCP | 22 |
| C/C(=C/O)OCC=P | 31 |